Computed reactions, easiest found (gas phase, no zero-point energy; products apart; closed-shell steps only; ±0.6 kcal/mol)

C/N=C(\C)C(N)ONC
1. C/N=C(\C)C(N)O.C=N; barrier 60 kcal/mol, energy change -21 kcal/mol
2. C[N-]/C(C)=C(\N)O[NH2+]C; barrier 61 kcal/mol, energy change 58 kcal/mol  ([1,3] hydrogen shift)